Lowest calculated barriers found (electronic energies, gas phase; products apart, ions in contact; closed-shell steps only; machine-learned potential)

Reactions of CNOC(=O)C1CN1

| product | barrier (kcal/mol) | reaction energy (kcal/mol) |
|---|---|---|
| C=N.O=C(O)C1CN1 | 43 ± 1 | -20 ± 1 |
| C=N/C=C(\O)ONC | 72 ± 1 | +11 ± 1 |
| CNO.O=C=C1CN1 | 89 ± 1 | +60 ± 1 |

---

Reactions of CN=C=C[Si@H](C)[C@@H](Br)[C@H](O)S

| product | barrier (kcal/mol) | reaction energy (kcal/mol) |
|---|---|---|
| CN=C=C[Si@H](C)[C@@H](Br)C=S.O | 41 ± 1 | +12 ± 1 |
| CN=C=C[Si@H](C)[C@@H](Br)C=O.S | 49 ± 1 | +13 ± 1 |
| Br.CN=C=C[SiH](C)/C=C(/O)S | 56 ± 1 | +16 ± 1 |
| CN=C=C[SiH](C)/C(Br)=C\S.O | 68 ± 1 | +13 ± 1 |
| C/N=C1/C[Si@H](C)[C@@]1(Br)[C@H](O)S | 69 ± 1 | +3 ± 1 |

---

Reactions of CSC#CC1CO1

| product | barrier (kcal/mol) | reaction energy (kcal/mol) |
|---|---|---|
| CSC#CCC=O | 48 ± 2 | -23 ± 1 |
| CSC1=C=CCO1 | 62 ± 1 | +3 ± 1 |
| CSC#CC(C)=O | 64 ± 2 | -30 ± 1 |
| CSC=C=CC=O | 78 ± 1 | -28 ± 1 |

---

Reactions of CC1C[NH2+]1

| product | barrier (kcal/mol) | reaction energy (kcal/mol) |
|---|---|---|
| C=C.C=[NH2+] | 53 ± 1 | +21 ± 1 |
| CCC=[NH2+] | 53 ± 1 | -14 ± 1 |
| CC(C)=[NH2+] | 55 ± 1 | -25 ± 1 |
| C/C=[NH+]\C | 66 ± 1 | -13 ± 1 |
| C/C=[NH+]/C | 66 ± 1 | -15 ± 1 |
| C=[NH+]CC | 68 ± 1 | -6 ± 1 |
| C.C1=[NH+]C1 | 84 ± 1 | +56 ± 1 |
| C1=[NH+]CC1.[H][H] | 91 ± 1 | +34 ± 1 |
| [CH-]1C[NH2+]1.[CH3+] | 126 ± 1 | +108 ± 2 |
| C.C1=C[NH2+]1 | 131 ± 1 | +58 ± 1 |

---

Reactions of C=C1C(C(=S)Cl)N1C

| product | barrier (kcal/mol) | reaction energy (kcal/mol) |
|---|---|---|
| C=NC(=C)/C=C(\S)Cl | 21 ± 1 | -21 ± 1 |
| C=C1SC(Cl)=CN1C | 30 ± 1 | -35 ± 1 |
| C=NC(=C)/C=C(/S)Cl | 37 ± 1 | -18 ± 1 |

---

Reactions of C=C(CC)NS

| product | barrier (kcal/mol) | reaction energy (kcal/mol) |
|---|---|---|
| CCC(=N)CS | 50 ± 2 | -15 ± 1 |
| CC/C(C)=N\S | 57 ± 1 | -8 ± 1 |
| C/C=C(/N)CS | 80 ± 1 | -11 ± 1 |